Easiest reactions found, calculated (electronic energies, gas phase; reactants and products apart; from a machine-learned potential, ±0.02 eV)

CC(C)BC(C)P
  CCPBC(C)C   ΔE -0.06 eV, barrier 1.44 eV
  CCB(P)C(C)C   ΔE -0.36 eV, barrier 1.73 eV
  CC(C)C(C)BP   ΔE 0.00 eV, barrier 1.92 eV
  CB(CP)C(C)C   ΔE -0.37 eV, barrier 2.16 eV
  B=C(C)C.CCP   ΔE 2.27 eV, barrier 2.52 eV

* * *

C=CO.CC#Cc1ccco1
  CC#C[C@@]12C=C[C@@H](C[C@H]1O)O2   ΔE -0.33 eV, barrier 1.16 eV
  CC#CC1=CC(CC=O)CO1   ΔE -0.59 eV, barrier 1.57 eV
  C=C=C(CCO)c1ccco1   ΔE -0.82 eV, barrier 1.58 eV